Calculated reaction path (gas phase, no zero-point energy; machine-learned potential, ±0.6 kcal/mol)

C[C@]1(CO)SC[C@@]1(C)C#N → C=C(CO)C(C)(C#N)CS

Reactant (Å):
C 0.134 1.488 1.437
C -0.317 0.158 0.842
C 0.101 -0.933 1.729
N 0.430 -1.794 2.428
C -1.830 0.177 0.537
S -1.514 0.624 -1.211
C 0.118 -0.045 -0.647
C 1.336 0.704 -1.134
C 0.195 -1.525 -1.023
O 0.164 -1.709 -2.421
H -0.218 2.305 0.810
H -0.287 1.601 2.435
H 1.218 1.538 1.513
H -2.395 0.924 1.089
H -2.304 -0.796 0.625
H 1.481 0.503 -2.194
H 1.241 1.776 -0.990
H 2.220 0.349 -0.600
H -0.611 -2.081 -0.535
H 1.143 -1.935 -0.676
H -0.700 -1.408 -2.722

Transition state (Å), 57 kcal/mol above it:
C 0.337 1.387 1.475
C -0.157 0.093 0.831
C -0.121 -1.002 1.806
N -0.098 -1.864 2.577
C -1.690 0.277 0.363
S -1.874 0.979 -1.264
C 0.514 -0.296 -0.432
C 1.216 0.731 -1.173
C 0.300 -1.659 -0.995
O 0.101 -1.622 -2.383
H 0.171 2.222 0.799
H -0.225 1.566 2.390
H 1.393 1.327 1.728
H -2.241 0.823 1.131
H -2.064 -0.746 0.316
H 1.643 0.367 -2.101
H 0.404 1.475 -1.408
H 1.941 1.265 -0.559
H -0.524 -2.156 -0.468
H 1.196 -2.262 -0.812
H -0.613 -0.982 -2.528

Product (Å), at 10 kcal/mol:
C 0.537 1.422 1.389
C -0.114 0.181 0.776
C -0.041 -0.904 1.775
N -0.005 -1.751 2.563
C -1.631 0.420 0.534
S -2.031 1.775 -0.590
C 0.559 -0.293 -0.504
C 1.298 0.514 -1.265
C 0.318 -1.734 -0.886
O 0.733 -2.061 -2.193
H 0.409 2.275 0.729
H 0.062 1.652 2.342
H 1.597 1.250 1.559
H -2.096 0.694 1.481
H -2.106 -0.498 0.192
H 1.747 0.138 -2.173
H -1.442 1.258 -1.674
H 1.486 1.542 -0.998
H -0.738 -1.985 -0.735
H 0.885 -2.383 -0.218
H 0.176 -1.587 -2.813

Bond lengths, start to saddle to product (Å; atoms in order): S6-C7 1.85, 2.83, 3.32; C8-H17 1.09, 1.13, 2.87; S6-H17 3.00, 2.34, 1.34


CC(O)/C(S)=N\CN → CC(O)C(=S)NCN ([1,3] hydrogen shift)

Reactant (Å):
C -0.400 1.895 0.425
C 0.437 1.091 -0.558
O 1.513 1.854 -1.065
C 0.917 -0.196 0.099
S 2.574 -0.072 0.721
N 0.253 -1.263 0.271
C -1.112 -1.366 -0.246
N -1.602 -2.722 -0.268
H 0.207 2.164 1.290
H -0.759 2.804 -0.054
H -1.255 1.323 0.780
H -0.161 0.825 -1.429
H 1.893 2.365 -0.345
H 2.458 -1.184 1.455
H -1.178 -0.969 -1.262
H -1.781 -0.778 0.384
H -0.995 -3.291 -0.843
H -1.555 -3.111 0.663

Transition state (Å), 25 kcal/mol above it:
C -0.441 2.059 0.425
C 0.353 1.227 -0.577
O 1.358 1.986 -1.211
C 0.917 0.022 0.122
S 2.440 -0.025 0.928
N 0.330 -1.122 0.302
C -1.002 -1.486 -0.198
N -1.268 -2.896 -0.128
H 0.210 2.382 1.236
H -0.842 2.935 -0.079
H -1.264 1.484 0.849
H -0.308 0.892 -1.376
H 2.115 2.037 -0.617
H 1.506 -1.371 1.020
H -1.096 -1.164 -1.237
H -1.757 -0.961 0.388
H -0.581 -3.413 -0.658
H -1.215 -3.217 0.828

Product (Å), at -13 kcal/mol:
C -0.448 1.964 0.410
C 0.446 1.196 -0.561
O 1.393 2.050 -1.141
C 1.103 0.042 0.182
S 2.625 0.203 0.810
N 0.375 -1.065 0.353
C -0.966 -1.374 -0.171
N -1.272 -2.771 -0.113
H 0.167 2.368 1.212
H -0.922 2.786 -0.121
H -1.222 1.332 0.846
H -0.158 0.797 -1.380
H 2.205 1.944 -0.619
H 0.808 -1.784 0.914
H -1.019 -1.044 -1.205
H -1.719 -0.831 0.399
H -0.609 -3.331 -0.628
H -1.332 -3.115 0.835

Bond lengths, start to saddle to product (Å; atoms in order): S5-H14 1.34, 1.64, 2.69; N6-H14 2.50, 1.40, 1.01